Lowest calculated barriers found (gas phase, electronic energies; relative to separate molecules; machine-learned potential, ±0.9 kcal/mol)

reaction, barrier, reaction energy (kcal/mol)
COC1=C(Cl)OO1.NC1=CCNN1 -> CO[C@@H]1OO[C@@]1(Cl)[C@H]1CNN=C1N | 27.7 | -55.2